Calculated reaction energies (gas phase, electronic energies; relative to separate molecules; closed-shell steps only)

reaction, reaction energy (kcal/mol)
OCC1[CH+]CC1>>OC[CH+]C1CC1,-20.6 ± 0.2
OCC1[CH+]CC1>>[OH+]=CC1CCC1,-28.7 ± 0.3
C[C@@H]1N[C@H](C)C1=O>>C[C@@H]1N2[C@H](C)[C@@]12O,28.4 ± 0.5
C[C@@H]1N[C@H](C)C1=O>>C=CNC(C)C=O,2.5 ± 0.5
NC(O)SNO.O=NP1C=C1>>N[C@@H](O)SNO[C@H]1CP1N=O,-30.0 ± 2.1
NC(O)SNO.O=NP1C=C1>>N[C@@H](O)SNO[C@@H]1CP1N=O,-28.1 ± 2.1